Calculated reactions (gas phase, no zero-point energy; products apart; closed-shell steps only; from a machine-learned potential)

CO[C:1]1=[C:2](C[NH2:3])CCC1>>CO[C@@H:1]1CCC[C@:2]12C[NH:3]2
broken N3–H4; formed C1–H4, C2–N3
ΔE = 54 ± 3 kJ/mol, activation energy 345 ± 3 kJ/mol

NCC1=[C:3]([O:2][CH3:1])CCC1>>NCC1=[CH:3]CCC1.[CH2:1]=[O:2]
broken C1–H4, O2–C3; formed C3–H4
ΔE = 50 ± 3 kJ/mol, activation energy 433 ± 3 kJ/mol

CC[N:1](C(C)=[S:4])[CH2:2][OH:3]>>CC/[N:1]=C(\C)[SH:4].[CH2:2]=[O:3]
broken N1–C2, O3–H5; formed S4–H5
ΔE = 134 ± 2 kJ/mol, activation energy 141 ± 2 kJ/mol

CC[N:1](C(C)=S)[CH2:2][OH:3]>>CC[NH:1]C(C)=S.[CH2:2]=[O:3]
broken N1–C2, O3–H4; formed N1–H4
ΔE = 79 ± 2 kJ/mol, activation energy 246 ± 2 kJ/mol

CCN(CO)C([CH3:1])=[S:2]>>CCN(CO)C(=[CH2:1])[SH:2]
broken C1–H3; formed S2–H3
ΔE = 91 ± 2 kJ/mol, activation energy 249 ± 2 kJ/mol

CC([N:3](CO)[CH2:2][CH3:1])=[S:4]>>C/C(=[N:3]/CO)[SH:4].[CH2:1]=[CH2:2]
broken C1–H5, C2–N3; formed S4–H5
ΔE = 147 ± 2 kJ/mol, activation energy 268 ± 2 kJ/mol

CC(=S)[N:3](CO)[CH2:2][CH3:1]>>CC(=S)[NH:3]CO.[CH2:1]=[CH2:2]
broken C1–H4, C2–N3; formed N3–H4
ΔE = 90 ± 2 kJ/mol, activation energy 368 ± 2 kJ/mol

CCN(C[OH:1])[C:2](C)=[S:3]>>CCN1C[O:1][S:3][CH:2]1C
broken O1–H4; formed O1–S3, C2–H4
ΔE = 95 ± 2 kJ/mol, activation energy 386 ± 9 kJ/mol